Isomers, calculated energies in kJ/mol (gas phase, no zero-point energy; best shapes found; from a machine-learned potential, ±2 kJ/mol)

CC1CSNC=N1  0
CC(C=S)NC=N  6
[C-]#[N+]C(C)CSN  71
CCC=[N+]=CN[S-]  86
CC1C[NH+]([S-])C=N1  86